Loss of hydrogen cyanide, calculated (gas phase, electronic energies; products apart; closed-shell steps only)

(barrier, reaction energy; kcal/mol)
CC(F)(N=O)OC(=S)OC=N | C#N.CC(F)(N=O)OC(=O)S | 15.9 ± 0.8 | -8.8 ± 0.8
C=NO/C=C(\C)C(F)N=C | C#N.C=N[C@@H](F)[C@@H](C)C=O | 28.8 ± 0.8 | -33.0 ± 0.7
CC(C)(C)SSC=N | C#N.CC(C)(C)[SH]=S | 32.9 ± 0.6 | +32.2 ± 0.6
C=NO/C=C(\C)C(F)N=C | C#N.C=NC(F)/C(C)=C/O | 33.5 ± 2.1 | -26.1 ± 0.7
C=NC(C)(C)/C(=C/C)C(=C)C | C#N.C=C(C)C(CC)=C(C)C | 42.5 ± 0.8 | +0.6 ± 0.8
C=NC=C=CN | C#CCN.C#N | 49.2 ± 0.5 | +6.3 ± 0.4
CC(F)(N=O)OC(=S)OC=N | C#N.CC(F)(N=O)OC(O)=S | 50.6 ± 0.8 | -1.5 ± 0.8
C=NC1C=NC1 | C#N.C1=CNC1 | 51.6 ± 0.4 | +9.7 ± 0.4
C=NO/C=C(\C)C(F)N=C | C#N.C=NOC/C(C)=C/F | 52.5 ± 0.7 | +8.8 ± 0.7
C=NC(=C=NC)N(C)O | C#N.CNC#CN(C)O | 56.3 ± 0.7 | +20.8 ± 0.7
C=NN(C=O)CC(OC)ON | C#N.COC(C/N=C\O)ON | 61.8 ± 0.8 | -2.0 ± 0.8
C/C(=N/O)C(C#N)SS | C#N.C/C(=C\SS)N=O | 63.5 ± 0.6 | +35.8 ± 0.6